Loss of carbon dioxide: 12 computed examples (gas phase, no zero-point energy; products apart; closed-shell steps only)

reaction energy in kcal/mol
- C=C(/C=N/C)C(=O)O → C=C/C=N/C.O=C=O: -5.3 ± 0.6
- CP(C)CC(=O)C(O)C(=O)O → CP(C)C/C(O)=C\O.O=C=O: 8.8 ± 0.8
- C/C(=C/C(C)S)OCC(=O)O → CO/C(C)=C\C(C)S.O=C=O: -6.6 ± 0.8
- O=C(O)CC(=O)CO → C=C(O)CO.O=C=O: 5.0 ± 0.3
- C=C(CO)C(=O)C(=O)C(=O)O → C=C(CO)C(O)=C=O.O=C=O: 5.0 ± 0.4
- O=C(O)CCC(=O)C(O)CCl → CCC(=O)C(O)CCl.O=C=O: -4.3 ± 0.8
- CC(=O)C(O)C(=O)O → C/C(O)=C/O.O=C=O: 4.9 ± 0.3
- CCC(=O)C(O)C(=O)O → CC/C(O)=C\O.O=C=O: 10.5 ± 0.4
- CC(CC=O)OC=O → CCCC=O.O=C=O: -16.7 ± 0.3
- CC(=O)C(O)CC(=O)O → CC(=O)C(C)O.O=C=O: -5.1 ± 0.4
- C=C(CO)C(=O)C(=O)C(=O)O → C=C(CO)C(=O)C=O.O=C=O: -10.8 ± 0.5
- CC(=O)C(O)C(=O)O → C/C(O)=C\O.O=C=O: 9.6 ± 0.3